[R]C1C=CCC1 with formonitrile oxide ([3+2] cycloaddition): computed barriers for 5 substituents R (electronic energies, gas phase; relative to separate molecules; lowest routes found; from a machine-learned potential, ±0.8 kcal/mol)

R = carboxy: C#[N+][O-].O=C(O)C1C=CCC1 → O=C(O)[C@H]1CC[C@@H]2C=NO[C@@H]21

| R | barrier (kcal/mol) | reaction energy (kcal/mol) |
|---|---|---|
| 2-hydroxyethyl | 16 | -47 |
| carboxy | 11 | -48 |
| carboxymethyl | 14 | -47 |
| vinyl | 12 | -48 |
| difluoromethyl | 15 | -46 |